Calculated reaction energies (electronic energies, gas phase; relative to separate molecules; products apart, ions in contact; closed-shell steps only; machine-learned potential)

CC(=O)N(C)CCO
* CN1CCOC1(C)O, energy change 37 ± 2 kJ/mol
* C=C([O-])[NH+](C)CCO, energy change 152 ± 2 kJ/mol
* C/N=C(\C)OCCO, energy change 74 ± 2 kJ/mol
* CO/C(C)=N/CCO, energy change 70 ± 2 kJ/mol
* C=CN(C)C(C)=O.O, energy change 36 ± 2 kJ/mol
* C=CO.CNC(C)=O, energy change 66 ± 2 kJ/mol
* CC(=O)N(C)CC=O.[H][H], energy change 111 ± 2 kJ/mol
* C=O.CC(=O)N(C)C, energy change 92 ± 2 kJ/mol

---

COP1CC1N.N=NC(N)N
* COP(CC=[NH2+])N[N-]C(N)N, energy change 41 ± 9 kJ/mol

---

COC(C)(S)C(=O)CNN=S
* COC(C)(S)C(=O)C/N=N/S, energy change 12 ± 3 kJ/mol
* CC(=S)C(=O)CNN=S.CO, energy change 61 ± 3 kJ/mol
* CO[C@@](C)(S)[C@@]1(O)CN=NS1, energy change -48 ± 3 kJ/mol
* COC(C)(S)c1c[nH][nH]so1, energy change 68 ± 3 kJ/mol
* COC(C)=S.O=CCNN=S, energy change 52 ± 3 kJ/mol

---

C[Si](C)(C)C1=CCCS1(=O)=O
* C[Si](C)(C)C1=CCC=S1(=O)O, energy change 188 ± 3 kJ/mol
* C[Si]1(C)CC12CCCS2(=O)=O, energy change 84 ± 3 kJ/mol
* C[Si]1(C)CC2CCS(=O)(O)=C21, energy change 209 ± 3 kJ/mol

---

O=C(F)C(C=S)=C(O)O
* O=C(O)/C(=C\S)C(=O)F, energy change 2 ± 3 kJ/mol
* O=C(O)/C(C=S)=C(\O)F, energy change 62 ± 3 kJ/mol
* O=C(O)C(C=S)C(=O)F, energy change 56 ± 3 kJ/mol

---

O.O=S(=O)(Cl)CCc1ccccc1
* O=S(O)(O)(Cl)CCc1ccccc1, energy change 179 ± 4 kJ/mol
* Cl.O=S(=O)(O)CCc1ccccc1, energy change -29 ± 4 kJ/mol
* O=S(=O)(Cl)CCC1=CC(O)CC=C1, energy change 88 ± 4 kJ/mol
* O=S(=O)(Cl)CCC1=CCC(O)C=C1, energy change 91 ± 4 kJ/mol

---

COCS(=O)(=O)Cl.CS
* COCS(=O)(=O)[SH+]C.[Cl-], energy change 112 ± 3 kJ/mol
* COCS(=O)(O)(Cl)SC, energy change 136 ± 3 kJ/mol
* COCS(=O)(O)(Cl)CS, energy change 109 ± 3 kJ/mol

---

C=N/C(CO)=N\N
* OCC1=NC[NH2+][N-]1, energy change 33 ± 2 kJ/mol
* C/N=C(/CO)N=N, energy change 27 ± 2 kJ/mol
* N/N=C1/COCN1, energy change -38 ± 2 kJ/mol
* NN1CN=C1CO, energy change 65 ± 2 kJ/mol
* C=O.CN=C=NN, energy change 122 ± 2 kJ/mol

---

O=C(O)CCS(=O)(=O)Cl.c1cc[nH]c1
* O=S(=O)(Cl)CCC(O)(O)n1cccc1, energy change 8 ± 4 kJ/mol
* CCS(=O)(=O)Cl.O=C(O)n1cccc1, energy change -15 ± 4 kJ/mol

---

NNC[C@@H]1NC[C@@H]1F
* F.NNCC1C=CN1, energy change 72 ± 2 kJ/mol
* N.N=C[C@@H]1NC[C@@H]1F, energy change -61 ± 2 kJ/mol
* C=C1NCC1F.NN, energy change 71 ± 2 kJ/mol

---

C/C=C/C(P)=C(/F)CC
* CC[C@@]1(F)C(P)=C[C@H]1C, energy change 31 ± 3 kJ/mol
* C/C=C(F)\C(P)=C/CC, energy change 12 ± 3 kJ/mol
* C/C=C/[C@@H]1P[C@]1(F)CC, energy change 12 ± 3 kJ/mol
* C=C/C=C(\P)C(F)CC, energy change 10 ± 3 kJ/mol
* CCC1CCC(F)=C1P, energy change -54 ± 3 kJ/mol

---

C=C1CC(=N)S1.SSCC1CC1
* CC1(SSCC2CC2)CC(=N)S1, energy change -110 ± 4 kJ/mol